Isomers by computed energy, kJ/mol (electronic energies, gas phase; best shapes found)

C=C(CC[O-])c1ccc(C#N)cc1 < [CH2-]/C(=C\CO)c1ccc(C#N)cc1 < [CH2-]/C(=C/CO)c1ccc(C#N)cc1 < C=C(CCO)c1[c-]cc(C#N)cc1 < C=C(C[CH-]O)c1ccc(C#N)cc1
0, 6 ± 4, 17 ± 4, 27 ± 4, 122 ± 9

O/N=C(\F)CS < ONC1(F)CS1 < [O-]/[NH+]=C(/F)CS
0, 51 ± 2, 62 ± 2

ClC1CCCCC1 < C=C(C)CCCCl < CC[C@H]1CC[C@@H]1Cl < C=CCCCCCl < ClCCCC1CC1
0, 86 ± 2, 98 ± 2, 100 ± 2, 124 ± 2

CC(CCCl)[Si](C)(C)Cl < C[Si](C)(C)CC(Cl)CCl < C[Si](C)(C)C(Cl)CCCl < C[Si](C)(C)C(CCl)CCl
0, 118 ± 3, 120 ± 3, 131 ± 3

COC(=O)C(Cl)CCCC(=O)O < CO[C@H]1O[C@@H](CC(=O)O)C[C@@H]1Cl < CO/C(O)=C(\Cl)CCCC(=O)O < COC(=O)C(Cl)CCC=C(O)O < CO[C@]1(O)OC(O)=CCC[C@H]1Cl
0, 56 ± 4, 100 ± 4, 110 ± 4, 141 ± 4

C#C[C@H]1NC=C(CC=O)[C@@H]1F < C#CC1N=CC(CCO)=C1F < C#C/C(N)=C(\F)C1=COCC1 < C#C[C@H]1N[C@@H](O)C(C=C)=C1F < C#C[C@H]1N[C@H]2OCCC2=C1F < C#C/C=N/C1OCC/C1=C\F
0, 31 ± 3, 34 ± 3, 35 ± 3, 51 ± 3, 64 ± 3